Calculated relative energies of isomers, kcal/mol (gas phase, electronic energies; best shapes found; machine-learned potential, ±0.5 kcal/mol)

O[C@H]1C=C[C@H](Br)O1  0.0
O=C/C=C\C(O)Br  4.5
O/C=C\C=C(\O)Br  10.9
O=C[C@H]1[C@H](O)[C@H]1Br  18.4
O/C=C\[C@H]1O[C@@H]1Br  24.2
O/C=C\[C@H]1O[C@H]1Br  24.5
O/C=C/C=C\OBr  46.8

CC(O)CN(C)C=O  0.0
C[C@H]1CN(C)[C@@H](O)O1  10.0
CN1C[C@H](O)C[C@H]1O  11.9
C/N=C/OCC(C)O  17.4